Calculated reactions, lowest barriers found (electronic energies, gas phase; reactants and products apart; closed-shell steps only)

Reactions of C=CC(S)(Cl)SC

| product | barrier (kJ/mol) | reaction energy (kJ/mol) | kind |
|---|---|---|---|
| C=CC(=S)SC.Cl | 126 ± 2 | 1 ± 2 | loss of hydrogen chloride |
| C=CC(=S)Cl.CS | 168 ± 2 | 55 ± 2 | loss of methanethiol |
| C/C=C(/S)Cl.C=S | 186 ± 2 | 98 ± 2 |  |
| CS[C@]1(S)C[C@@H]1Cl | 200 ± 9 | 19 ± 2 |  |
| CS[C@]1(Cl)S[C@H]1C | 227 ± 2 | -25 ± 2 |  |

* * *

Reactions of CB1SC1C=O.OC(O)CS

| product | barrier (kJ/mol) | reaction energy (kJ/mol) | kind |
|---|---|---|---|
| CB1S[C@H]1[C@H](O)SCC(O)O | 171 ± 3 | -41 ± 3 | addition |
| CB1CS1.O=CSCC(O)O | 262 ± 3 | 0 ± 3 |  |

* * *

Reactions of CO[C@]1(O)CO[C@@]1(F)C#N

| product | barrier (kJ/mol) | reaction energy (kJ/mol) | kind |
|---|---|---|---|
| COC(=O)COC(F)=C=N | 163 ± 3 | 54 ± 3 |  |
| CO.N#CC1(F)OCC1=O | 201 ± 3 | 75 ± 3 | loss of methanol |
| COC(=O)COC(F)C#N | 224 ± 3 | -99 ± 3 |  |
| C=C(O)OC.N#CC(=O)F | 293 ± 3 | -8 ± 3 | retro-[2+2] cycloaddition |

* * *

Reactions of COC#CC1CN(C)C1

| product | barrier (kJ/mol) | reaction energy (kJ/mol) | kind |
|---|---|---|---|
| C=CC#COC.C=NC | 263 ± 9 | 51 ± 3 | retro-[2+2] cycloaddition |